Calculated relative energies of isomers, kcal/mol (electronic energies, gas phase; best shapes found)

| isomer | energy |
|---|---|
| [BH3-]C(=[NH2+])C/C=C\C | 0.0 |
| BC(N)C/C=C\C | 3.1 ± 0.5 |
| C/C=C\C[BH2-]C=[NH2+] | 5.3 ± 0.5 |
| C/C=C\[C@@H]1[BH2-][C@H]1[NH3+] | 25.7 ± 0.5 |

---

| isomer | energy |
|---|---|
| CNC(C)PN | 0.0 |
| CNPC(C)N | 2.5 ± 0.4 |
| C[NH2+]C(C)[P-]N | 34.2 ± 0.4 |

---

| isomer | energy |
|---|---|
| CC1=C=CC(=O)CCC1 | 0.0 |
| C=CCC(C)=C=CC=O | 11.2 ± 0.4 |
| C=C=C(C)CCC=C=O | 13.4 ± 0.4 |
| C#CC(=C)CCCC=O | 15.1 ± 0.4 |
| C[C@@]12C=CC(=O)C[C@H]1C2 | 16.6 ± 0.4 |
| CC1=CCCC2(O)C=C12 | 24.6 ± 0.4 |
| CC1=C=C=C(O)CCC1 | 29.5 ± 0.4 |

---

| isomer | energy |
|---|---|
| CCC1(OC#N)CCSS1 | 0.0 |
| CCC(=S)CCSN=C=O | 0.8 ± 0.7 |
| C=CC(CC)(OC#N)SS | 19.4 ± 0.7 |

---

| isomer | energy |
|---|---|
| C/C(C=O)=C\[BH2-][OH2+] | 0.0 |
| B[C@@H](O)[C@@H](C)C=O | 9.7 ± 0.5 |
| B[C@H]1O[C@@H](O)[C@@H]1C | 19.2 ± 0.5 |

---

| isomer | energy |
|---|---|
| CC(=N)CCC=N | 0.0 |
| CC(=N)C/C=C\N | 1.0 ± 0.5 |
| C/C(N)=C\CC=N | 4.5 ± 0.5 |
| C=C(N)C/C=C\N | 4.6 ± 0.5 |
| N[C@@H]1C[C@]2(N)C[C@H]12 | 25.3 ± 0.5 |

---

| isomer | energy |
|---|---|
| CC(=O)/C(=C/C=S)N(C)N | 0.0 |
| C=C1SC1(C(C)=O)N(C)N | 5.8 ± 0.8 |
| C/C([O-])=C(/CC=S)[N+](C)=N | 10.6 ± 0.8 |
| C/C(O)=C(/C=C=S)N(C)N | 14.5 ± 0.8 |
| CC(=O)C1(N(C)N)CC1=S | 18.7 ± 0.8 |
| CN1N[C@@](C)(O)[C@]12CC2=S | 30.8 ± 0.8 |

---

| isomer | energy |
|---|---|
| C=C[C@@]1(NC)CO[C@](Cl)(Br)N1 | 0.0 |
| CNC1(/N=C(\Cl)Br)CCOC1 | 2.3 ± 0.8 |
| C=CC(CO)(/N=C(\Cl)Br)NC | 10.6 ± 0.8 |
| CN[C@@]1(/N=C(\Cl)Br)CO[C@H]1C | 15.3 ± 0.8 |

---

| isomer | energy |
|---|---|
| O=C1N=C(F)C1O | 0.0 |
| O=C1[C@@H]2N1[C@]2(O)F | 20.6 ± 0.5 |
| O=C=C/C(F)=N/O | 21.6 ± 0.5 |
| O=C1C=C(F)N1O | 37.7 ± 0.5 |
| O=C1CC2(F)ON12 | 39.4 ± 0.5 |
| OC12C=C(F)N1O2 | 65.2 ± 0.5 |

---

| isomer | energy |
|---|---|
| C=C[C@@H]1CN[C@H](O)C1 | 0.0 |
| C=CC(C)C/N=C\O | 5.6 ± 0.6 |
| C=CC(CN)CC=O | 6.4 ± 0.6 |
| C[C@@H]1[C@H]2C[C@@H](O)N1C2 | 16.3 ± 0.6 |
| C=C[C@H]1[CH-][C@@H](O)[NH2+]C1 | 69.8 ± 0.6 |